Computed reactions and their energies (gas phase, electronic energies; relative to separate molecules; ±0.9 kcal/mol)

reaction, reaction energy (kcal/mol)
CC(C)CC#N.c1ccncc1 >> CC(C)CC1=N[C@@H]2C=C[C@H]1C=N2  18
CC(C)CC#N.c1ccncc1 >> CC(C)CC1=N[C@@H]2C=C[C@H]1N=C2  18
CC(C)CC#N.c1ccncc1 >> CC(C)C=C=NC1C=CC=CN1  35
CC(C)CC#N.c1ccncc1 >> CC(C)C=C=NC1C=CC=NC1  42
CC(C)CC#N.c1ccncc1 >> CC(C)CC(=N)C1C=C=CC=N1  68
CP(C)CC#N.c1ccncc1 >> CP(C)CC1=N[C@@H]2C=C[C@H]1C=N2  17
CP(C)CC#N.c1ccncc1 >> CP(C)CC1=N[C@@H]2C=C[C@H]1N=C2  18
CP(C)CC#N.c1ccncc1 >> CP(C)C=C=NC1C=CN=CC1  37
CP(C)CC#N.c1ccncc1 >> CP(C)C=C=NC1C=CC=NC1  39
COC(=O)CC#N.c1ccncc1 >> COC(=O)CC1=N[C@@H]2C=C[C@H]1N=C2  14
COC(=O)CC#N.c1ccncc1 >> CO[C@@]1(CC#N)O[C@@H]2C=C[C@H]1N=C2  35
COC(=O)CC#N.c1ccncc1 >> COC(=O)C=C=NC1C=CC=NC1  33
COC(=O)CC#N.c1ccncc1 >> COC(=O)C=C=NC1C=NC=CC1  33